Easiest reactions found, calculated (electronic energies, gas phase; relative to the pair in contact; products in contact; machine-learned potential, ±0.9 kcal/mol)

{"reactant": "C=[N+]([O-])[O-].CP(C)c1ccccn1", "reactions_kcal_mol": [{"product": "CP(C)C1=[N+]=CC(CN([O-])[O-])C=C1", "barrier": 25.4, "reaction_energy": 14.4, "type": "addition"}, {"product": "C=N[O-].CP(C)(=O)c1ccccn1", "barrier": 38.0, "reaction_energy": -46.1, "type": "substitution at oxygen"}]}